Easiest reactions found, calculated (gas phase, no zero-point energy; reactants and products apart; closed-shell steps only; machine-learned potential)

Start: C[C@H]1CC[C@H](C)C1(C)S
1. CC1=C(C)C(C)CC1.S; activation energy 235 ± 3 kJ/mol; reaction energy 61 ± 3 kJ/mol  (loss of hydrogen sulfide)
2. CCCCC(C)C(C)=S; activation energy 300 ± 3 kJ/mol; reaction energy 46 ± 3 kJ/mol
3. C.C[C@H]1CC[C@H](C)C1=S; activation energy 363 ± 9 kJ/mol; reaction energy 50 ± 3 kJ/mol  (loss of methane)


Start: C[Si](C)(C)C=N.Nc1ccccc1
1. C[Si](C)(C)[C@H](N)[C@@H]1C=CC=CC1=N; activation energy 135 ± 4 kJ/mol; reaction energy 26 ± 4 kJ/mol  (addition)
2. C[SiH](C)C.N=CNc1ccccc1; activation energy 329 ± 4 kJ/mol; reaction energy -9 ± 4 kJ/mol


Start: CC[C@]1(C)NC[C@@H]1C=N
1. CC/C(C)=[NH+]/C/C=C\[NH-]; activation energy 197 ± 3 kJ/mol; reaction energy 147 ± 3 kJ/mol  (ring opening)
2. C=CC=N.CCC(C)=N; activation energy 256 ± 9 kJ/mol; reaction energy 27 ± 3 kJ/mol  (retro-[2+2] cycloaddition)
3. CCC1(C)NC/C1=C/N; activation energy 380 ± 3 kJ/mol; reaction energy 13 ± 3 kJ/mol  ([1,3] hydrogen shift)


Start: COC=N.O=CO
1. COC(N)OC=O; activation energy 41 ± 2 kJ/mol; reaction energy -29 ± 2 kJ/mol  (addition)
2. CO/C=N\C(O)O; activation energy 184 ± 2 kJ/mol; reaction energy 22 ± 2 kJ/mol  (addition)
3. COC(O)OC=N; activation energy 236 ± 2 kJ/mol; reaction energy 7 ± 2 kJ/mol


Start: C=C(C)C(=S)CO
1. CC1=C(CO)SC1; activation energy 144 ± 2 kJ/mol; reaction energy 25 ± 2 kJ/mol  (ring closure (ring of 4))
2. CC(C)=C(S)C=O; activation energy 208 ± 2 kJ/mol; reaction energy -40 ± 2 kJ/mol
3. C=O.CC(C)=C=S; activation energy 239 ± 2 kJ/mol; reaction energy 112 ± 2 kJ/mol  (loss of formaldehyde)
4. C=C(C)C=S.C=O; activation energy 414 ± 2 kJ/mol; reaction energy 92 ± 2 kJ/mol  (loss of formaldehyde)


Start: Cc1nc(N=O)coc1=O
1. C=C1N=C(N=O)COC1=O; activation energy 317 ± 3 kJ/mol; reaction energy 44 ± 9 kJ/mol  ([1,5] hydrogen shift)


Start: BC=C=O.O=C(F)C1=NN(S)S1
1. O=C=C[BH2-]/[N+](=N\S)C(=S)C(=O)F; activation energy 29 ± 9 kJ/mol; reaction energy -82 ± 4 kJ/mol
2. O=C=CBO/C(F)=C1\NN(S)S1; activation energy 140 ± 4 kJ/mol; reaction energy -78 ± 4 kJ/mol  (addition)


Start: C=C[C@H](N)N[C@](C)(O)S
1. C=CC(N)NC(C)=O.S; activation energy 96 ± 3 kJ/mol; reaction energy -32 ± 3 kJ/mol  (loss of hydrogen sulfide)
2. C=C[C@H](N)[NH2+][C@](C)(O)[S-]; activation energy 122 ± 3 kJ/mol; reaction energy 46 ± 3 kJ/mol  ([1,3] hydrogen shift)
3. C=CC(N)NC(C)=S.O; activation energy 124 ± 3 kJ/mol; reaction energy -22 ± 3 kJ/mol  (loss of water)
4. C=CC(N)N.CC(=O)S; activation energy 155 ± 3 kJ/mol; reaction energy 11 ± 3 kJ/mol
5. C[C@@H]1S[C@@](C)(O)N[C@H]1N; activation energy 227 ± 3 kJ/mol; reaction energy -102 ± 3 kJ/mol


Start: N=C[N+](=O)[O-].S
1. C#N.O=NO.S; activation energy 139 ± 2 kJ/mol; reaction energy 4 ± 2 kJ/mol  (loss of hydrogen cyanide)
2. N=CN(O)OS; activation energy 150 ± 9 kJ/mol; reaction energy 59 ± 2 kJ/mol  (addition)
3. N=C[N+]([O-])(O)S; activation energy 165 ± 2 kJ/mol; reaction energy 87 ± 2 kJ/mol  (addition)
4. N=CS.O=NO; activation energy 172 ± 2 kJ/mol; reaction energy -28 ± 2 kJ/mol
5. N=CN=O.O=[SH2]; activation energy 298 ± 2 kJ/mol; reaction energy 124 ± 9 kJ/mol  (substitution at oxygen)


Start: CON(C)C(C)[SiH2]NS
1. C/C=N/C.CO[SiH2]NS; activation energy 106 ± 3 kJ/mol; reaction energy -199 ± 3 kJ/mol
2. C=NC(C)[SiH2]NS.CO; activation energy 229 ± 3 kJ/mol; reaction energy -65 ± 3 kJ/mol  (loss of methanol)
3. CON(C)[C@H](C)[Si@@H](N)S; activation energy 308 ± 3 kJ/mol; reaction energy -168 ± 3 kJ/mol